Calculated reaction energies (gas phase, electronic energies; products apart; closed-shell steps only; machine-learned potential)

N#Cc1ccc(C=C=CN)cc1
→ N#Cc1ccc(/C=C/C=N)cc1: ΔE -73 ± 4 kJ/mol  ([1,3] hydrogen shift)
→ N#Cc1ccc(/C=C\[C]N)cc1: ΔE 74 ± 4 kJ/mol  ([1,2] hydrogen shift)


C=CC=C=CC(=O)O
→ C#CCC=C.O=C=O: ΔE 3 ± 1 kJ/mol  (loss of carbon dioxide)
→ C/C=C\C#CC(=O)O: ΔE 10 ± 1 kJ/mol  ([1,5] hydrogen shift)
→ C#C/C=C\CC(=O)O: ΔE 8 ± 1 kJ/mol  ([1,5] shift of a group)
→ C=C=CC=C.O=C=O: ΔE -16 ± 1 kJ/mol  (loss of carbon dioxide)


CC(=O)NC=C=Cc1ccc(F)cc1
→ C/C(O)=N\C=C=Cc1ccc(F)cc1: ΔE 52 ± 4 kJ/mol  ([1,3] hydrogen shift)
→ CC1=NC/C(=C/c2ccc(F)cc2)O1: ΔE -55 ± 4 kJ/mol
→ C.O=C=NC=C=Cc1ccc(F)cc1: ΔE 76 ± 4 kJ/mol  (loss of methane)
→ CC1N=C/C(=C\c2ccc(F)cc2)O1: ΔE -29 ± 4 kJ/mol


C=C=CC(=O)OC
→ C=C(C=C=O)OC: ΔE 22 ± 1 kJ/mol  ([1,3] shift of a group)
→ C#C/C=C(\O)OC: ΔE 85 ± 1 kJ/mol  ([1,5] hydrogen shift)
→ C#CC=C=O.CO: ΔE 176 ± 1 kJ/mol  (loss of methanol)
→ C=C=C=C(O)OC: ΔE 139 ± 1 kJ/mol  ([1,3] hydrogen shift)


COCC=C=CP(C)C
→ C=C/C=C\P(C)C.C=O: ΔE -11 ± 3 kJ/mol  (loss of formaldehyde)
→ C#CCCOC.C=PC: ΔE 139 ± 3 kJ/mol
→ C=C/C=C/P(C)C.C=O: ΔE -15 ± 3 kJ/mol  (loss of formaldehyde)
→ C.COCC#C/C=P/C: ΔE 106 ± 3 kJ/mol  (loss of methane)
→ C.CP(C)C=C=CC=O: ΔE -23 ± 3 kJ/mol  (loss of methane)
→ COCCC1=CP(C)C1: ΔE -50 ± 3 kJ/mol


FC(F)(F)OC=C=Cc1ccccc1
→ FC(F)(F)OC=C=C[C@]12C=C[C@@H]3[C@H]1[C@@H]32: ΔE 318 ± 4 kJ/mol